Isomers by computed energy, kJ/mol (gas phase, no zero-point energy; best shapes found; ±2 kJ/mol)

isomer,energy
CCC(C)C(=N)CS,0
CC[C@@H](C)[C@@]1(N)CS1,2
CC/C(C)=C(/N)CS,10